[1,6] shift of a group: 5 computed examples (electronic energies, gas phase; closed-shell steps only; machine-learned potential, ±3 kJ/mol)

reaction energy, barrier in kJ/mol
O=P([O-])(O)OCC1CO1 → O=P1(O)OCC([O-])CO1: 51, 109
N=C([O-])CC1CCC1 → [CH2-]CC1CNC(=O)C1: 114, 214
O=P([O-])(O)OCC1CC1 → [CH2-]C1COP(=O)(O)OC1: 206, 222
COC(=O)COP(=O)([O-])O → COP(=O)(O)OCC(=O)[O-]: 36, 293
COCCOP(=O)([O-])O → COP(=O)(O)OCC[O-]: 159, 346